Lowest calculated barriers found (electronic energies, gas phase; reactants and products apart; closed-shell steps only)

{
  "reactant": "C#CC(=C)SN.COP(C)C=O",
  "reactions_kcal_mol": [
    {
      "product": "C#CC(C)(CP(C=O)OC)SN",
      "reaction_energy": -24,
      "barrier": 89,
      "error": 1,
      "type": "addition"
    }
  ]
}
{
  "reactant": "C=C1NOC(N)=C1C",
  "reactions_kcal_mol": [
    {
      "product": "C/C(C(N)=O)=C1\\CN1",
      "reaction_energy": -23,
      "barrier": 24,
      "error": 2,
      "type": "[1,5] shift of a group"
    },
    {
      "product": "C=C(NO)C(C)=C=N",
      "reaction_energy": 24,
      "barrier": 70,
      "error": 1
    },
    {
      "product": "Cc1[nH]oc(=N)c1C",
      "reaction_energy": -14,
      "barrier": 91,
      "error": 1,
      "type": "[1,5] hydrogen shift"
    }
  ]
}
{
  "reactant": "C/C=C(/C)C(C)(O)CBr",
  "reactions_kcal_mol": [
    {
      "product": "C=C(CBr)/C(C)=C\\C.O",
      "reaction_energy": 14,
      "barrier": 69,
      "error": 1,
      "type": "loss of water"
    },
    {
      "product": "CC[C@]1(C)O[C@@]1(C)CBr",
      "reaction_energy": 7,
      "barrier": 70,
      "error": 1
    },
    {
      "product": "C/C=C(C)\\C(C)=C\\Br.O",
      "reaction_energy": 12,
      "barrier": 71,
      "error": 1,
      "type": "loss of water"
    },
    {
      "product": "C/C(=C(\\O)CBr)C(C)C",
      "reaction_energy": -2,
      "barrier": 78,
      "error": 2,
      "type": "[1,3] shift of a group"
    },
    {
      "product": "C.C=C/C(C)=C(\\O)CBr",
      "reaction_energy": 15,
      "barrier": 81,
      "error": 1,
      "type": "loss of methane"
    },
    {
      "product": "C/C=C/C.CC(=O)CBr",
      "reaction_energy": 12,
      "barrier": 82,
      "error": 1
    },
    {
      "product": "C/C=C(/C)C(C)=O.CBr",
      "reaction_energy": 10,
      "barrier": 87,
      "error": 1,
      "type": "loss of bromomethane"
    },
    {
      "product": "C.C/C=C(/C)C(=O)CBr",
      "reaction_energy": 8,
      "barrier": 90,
      "error": 1,
      "type": "loss of methane"
    }
  ]
}